Lowest calculated barriers found (gas phase, electronic energies; relative to separate molecules; from a machine-learned potential)

Reactant: O=C1C=C(C2CC2)C(=O)O1.S
Product: O=C1OC(O)(S)C=C1C1CC1
Barrier: 37.2 ± 0.8 kcal/mol
Reaction energy: 0.5 ± 0.8 kcal/mol

Reactant: O=C1C=C(C2CC2)C(=O)O1.S
Product: O=C(S)/C=C(\C(=O)O)C1CC1
Barrier: 43.7 ± 0.8 kcal/mol
Reaction energy: -0.1 ± 0.8 kcal/mol

Reactant: O=C1C=C(C2CC2)C(=O)O1.S
Product: O=C(O)/C=C(\C(=O)S)C1CC1
Barrier: 43.9 ± 0.8 kcal/mol
Reaction energy: -0.4 ± 0.8 kcal/mol

Reactant: O=C1C=C(C2CC2)C(=O)O1.S
Product: O=C1CC(S)(C2CC2)C(=O)O1
Barrier: 47.6 ± 2.2 kcal/mol
Reaction energy: -14.6 ± 0.8 kcal/mol

Reactant: O=C1C=C(C2CC2)C(=O)O1.S
Product: O=C1OC(O)=CC1(S)C1CC1
Barrier: 55.4 ± 0.8 kcal/mol
Reaction energy: 6.8 ± 0.8 kcal/mol

Reactant: O=C1C=C(C2CC2)C(=O)O1.S
Product: O=C1OC(=O)[C@@H](C2CC2)[C@@H]1S
Barrier: 57.2 ± 0.8 kcal/mol
Reaction energy: -12.7 ± 0.8 kcal/mol